Calculated reaction energies (gas phase, electronic energies; relative to separate molecules; closed-shell steps only; ±0.02 eV)

{
 "reactant": "C#N.C=CP(C)C",
 "reactions_ev": [
  {
   "product": "CP1CC1CC=N",
   "reaction_energy": -0.35
  },
  {
   "product": "C=C(C=N)P(C)C",
   "reaction_energy": -0.53,
   "type": "addition"
  },
  {
   "product": "C=NCC1CP1C",
   "reaction_energy": -0.03
  },
  {
   "product": "C/C=N\\C/C=P/C",
   "reaction_energy": 0.05
  }
 ]
}